Calculated reaction energies (gas phase, electronic energies; reactants and products apart; closed-shell steps only; ±0.6 kcal/mol)

From COC1(C)NS1.O=C(F)N1CS1

| product | reaction energy (kcal/mol) |
|---|---|
| C=NC(=O)F.COC(C)([S-])[NH+]=S | +4.2 |

* * *

From CNSC#COC

| product | reaction energy (kcal/mol) |
|---|---|
| C=N.COC=C=S | +0.1 |
| C/N=[S+]/[C-]=C/OC | +13.1 |

* * *

From C=C(S)SNC.N#CC1SC1=O

| product | reaction energy (kcal/mol) |
|---|---|
| CNSC(=S)C[C@]1(O)S[C@H]1C#N | -33.2 |
| C=C(SNC)S[C@]1(O)S[C@H]1C#N | -16.9 |
| C=C(SNC)SC(=N)C1SC1=O | -12.1 |

* * *

From S=C1CCN=C1Cl

| product | reaction energy (kcal/mol) |
|---|---|
| C=N/C(Cl)=C1\CS1 | +29.5 |
| SC1=CCN=C1Cl | -1.2 |
| [S-]C1=C(Cl)[NH+]=CC1 | +20.6 |
| SC1=C(Cl)N=CC1 | +3.5 |
| [S-]C1=CC[NH+]=C1Cl | +19.6 |
| C/C=N\C(Cl)=C=S | +30.9 |

* * *

From CC1C=C/C(=C/ON)OC1

| product | reaction energy (kcal/mol) |
|---|---|
| C[C@H]1C=C[C@@](N)(C=O)OC1 | -46.2 |

* * *

From CC(C)/C(O)=C(/C#CF)CF

| product | reaction energy (kcal/mol) |
|---|---|
| CC(C)C(=O)C(=C=CF)CF | -19.6 |
| C=C(C#CF)C(O)=C(C)C.F | +15.5 |
| CC(C)=C=C(C#CF)CF.O | +31.3 |